Calculated reactions, lowest barriers found (gas phase, electronic energies; closed-shell steps only; ±0.03 eV)

reaction, barrier, reaction energy (eV)
C=C(C)C=C=C1CPC(C)C1 -> C=C(C)/C=C\C1=CPC(C)C1 | 3.15 | -0.42